Calculated relative energies of isomers, eV (gas phase, electronic energies; best shapes found; ±0.018 eV)

N/C=C\CC=O < N=COC1CC1 < N[C@H]1O[C@H]2C[C@@H]12
0.00, 0.72, 1.34